Calculated reactions, lowest barriers found (electronic energies, gas phase; reactants and products apart; ±0.8 kcal/mol)

product, barrier, reaction energy (kcal/mol)

From CC1C(O)=C1O.OC/C(Br)=C/Br
C[C@@H]1C(=O)[C@@]1(O)[C@H](Br)[C@@H](Br)CO	25.5	-52.4  (addition)

---

From C[Si](C)(C)C=O.OC1=C(S)CC1
C[Si](C)(C)[C@@H](O)[C@]1(S)CCC1=O	14.9	-33.3  (addition)
C[Si](C)(C)[C@@H](O)[C@]1(S)CC=C1O	25.6	-16.4  (addition)
C[Si](C)(C)[C@@H](O)[C@@]1(O)CC=C1S	28.7	-18.8  (addition)
C[Si](C)(C)C(O)OC1=C(S)CC1	34.6	-12.7  (addition)
C[Si](C)(C)COC1(S)CCC1=O	36.4	-24.1  (addition)
C=O.C[Si](C)(C)OC1=C(S)CC1	45.6	-27.3
C[SiH](C)C.O=CSC1=C(O)CC1	46.0	-4.0
C.C[Si](C)(C=O)OC1=C(S)CC1	48.3	-26.1

---

From CN(CO)CC(O)N[SiH3]
C=O.CNCC(O)N[SiH3]	37.1	+18.3  (loss of formaldehyde)
CN(CO)C/C=N/[SiH3].O	59.0	+16.3  (loss of water)
CN(CO)C/C=N\[SiH3].O	60.0	+16.8  (loss of water)
CN(C)CO.O=CN[SiH3]	82.1	-0.2
CC(O)N[SiH2]N(C)CO	83.6	-32.7